FCCCCl with 6 partners: lowest computed barriers found (gas phase, no zero-point energy; reactants and products apart; closed-shell steps only)

| partner | products | barrier (kcal/mol) | reaction energy (kcal/mol) |
|---|---|---|---|
| methylenetrimethylphosphorane | CP(C)(C)(C)C(Cl)CCF | 29.3 ± 0.7 | +1.0 ± 0.7 |
| dimethylborane | CB(C)C(CF)CCl.[H][H] | 33.1 ± 0.6 | +4.6 ± 0.6 |
| nitrone | CN(O)CC(Cl)CCF | 45.0 ± 0.6 | -22.5 ± 0.6 |
| hydrogen bromide | ClCCCBr.F | 46.4 ± 0.4 | -8.4 ± 0.5 |
| 2-methoxybutadiene | CO/C(C)=C/CC(CF)CCl | 55.5 ± 2.1 | -21.2 ± 0.8 |
| hydrogen sulfide | F.SCCCCl | 65.3 ± 0.4 | -8.3 ± 0.4 |